Calculated relative energies of isomers, kJ/mol (gas phase, electronic energies; best shapes found)

| isomer | energy |
|---|---|
| C#C/C(N=C)=N/[SiH](N)S | 0 |
| C=C1NN2C1=NC[SiH]2S | 98 ± 3 |
| C#CC1=NC[SiH](S)N1N | 103 ± 3 |
| C=C=C1N=C[SiH](S)N1N | 115 ± 3 |
| C#C[C@@]12NC[Si@@H](S)N1N2 | 189 ± 3 |
| C=C=C(N=C)N1[NH2+][SiH]1[S-] | 192 ± 3 |
| C=C=C1[N-]C[SiH](S)[N+]1=N | 303 ± 9 |

| isomer | energy |
|---|---|
| C/C=C(\C)C(=C=O)/C=C/O | 0 |
| C/C=C(\C)C1=C(O)C1C=O | 112 ± 2 |
| CC1=C2C(=O)[C@@H]2[C@@H](O)[C@@H]1C | 131 ± 2 |